[1,5] shift of a group, calculated barrier and reaction energy (gas phase, electronic energies; closed-shell steps only; ±3 kJ/mol)

(barrier, reaction energy; kJ/mol)
- N#C/N=C1/OC1F → O=C1N=C=NC1F: 114, 78
- COC1(C(=N)C(O)=S)CO1 → COC1([O-])C[S+]=C(O)C1=N: 141, 61
- N=C[C@@H](F)[C@@H]1CO1 → [O-][C@H]1C[NH+]=C[C@H]1F: 194, 104
- CCC1C=NC(C(C)(O)O)=N1 → CCn1ccnc1C(C)(O)O: 223, -55
- CC/N=C(/N)C#CCCl → C=NC(N)=C=C(C)CCl: 304, 26
- CC/C(C)=N\C(C)=C/Cl → C=C(C)/N=C(/C)C(C)Cl: 350, 1